Easiest reactions found, calculated (electronic energies, gas phase; products apart; closed-shell steps only; ±0.6 kcal/mol)

C#CC[SiH2]N1CC1
  C=C=C[SiH2]N1CC1   ΔE = -2.6 kcal/mol; activation energy 43.5 kcal/mol
  C=C1C[SiH]1N1CC1   ΔE = 6.5 kcal/mol; activation energy 55.2 kcal/mol
  C#CC[SiH2][NH+]1[CH-]C1   ΔE = 52.9 kcal/mol; activation energy 67.2 kcal/mol
CCCC(C)(Cl)BOC
  CC/C=C(\C)BOC.Cl   ΔE = 15.3 kcal/mol; activation energy 40.0 kcal/mol
  CC/C=C(/C)BOC.Cl   ΔE = 16.3 kcal/mol; activation energy 40.4 kcal/mol
  C=C(BOC)CCC.Cl   ΔE = 17.0 kcal/mol; activation energy 43.5 kcal/mol
  BOC.C=C(Cl)CCC   ΔE = 33.4 kcal/mol; activation energy 52.9 kcal/mol
C/C=C(\C)C=C=NN
  C/C=C(C)/C=C/N=N   ΔE = -10.5 kcal/mol; activation energy 58.6 kcal/mol
C=NC(C)/C=C(\C)SC(C)=O
  C=C=O.C=NC(C)CC(C)=S   ΔE = 29.6 kcal/mol; activation energy 63.6 kcal/mol
C/C=C(\NN)C(C)(N)CC
  C=C/C(NN)=C(/C)CC.N   ΔE = 13.0 kcal/mol; activation energy 74.8 kcal/mol
CCN(C)N(CC)OCCl
  CCN(C)CCl.CCN=O   ΔE = -0.7 kcal/mol; activation energy 72.6 kcal/mol